Isomers, calculated energies in eV (electronic energies, gas phase; best shapes found; machine-learned potential, ±0.03 eV)

isomer,energy
C/C(S)=N\N[SiH2]CN,0.00
C/C=N/N(S)[SiH2]CN,0.51
CC(S)/N=N/[SiH2]CN,0.70
CC1SN1N[SiH2]CN,0.91

isomer,energy
C/N=C/C(=O)/C(C)=C\Cl,0.00
C=N/C=C(O)\C(C)=C/Cl,0.33
C=N[C@H]1C(=O)[C@]1(C)CCl,1.07

isomer,energy
C=C/C=C(\C)C(O)Br,0.00
C=C(/C=C\C)C(O)Br,0.15
C[C@H]1C=C([C@@H](O)Br)C1,0.45
C=C[C@H]1C[C@@H]1[C@@H](O)Br,0.50

isomer,energy
C=CCO/C=C(\C)CC(C)=O,0.00
C=CCOC(C(=C)C)C(C)=O,0.11
C=CCO[C@H]1C(=C)C[C@@]1(C)O,0.76

isomer,energy
C/C=N/CCNC/N=N/C,0.00
C=NN1CNCCN1CC,0.41
CC/N=C/CNC/N=N\C,0.41
C=[NH+][N-]CNC/C=N/CC,0.90

isomer,energy
O=C1OC[C@H](S)[C@H]1C(F)(F)F,0.00
O=C1S[C@@H](CO)[C@H]1C(F)(F)F,0.59
O=C(CC(F)(F)F)OCC=S,0.67
COC(=O)C(C=S)C(F)(F)F,0.77
OC1=C(C(F)(F)F)C(S)CO1,0.79
O=C[C@H](S)[C@H](C=O)C(F)(F)F,1.06
O=C=C(C(S)CO)C(F)(F)F,1.30
O[C@]12OC[C@H](S1)[C@H]2C(F)(F)F,1.34
O/C(=C/C(F)(F)F)OCC=S,1.72